[1,3] hydrogen shift, calculated barrier and reaction energy (gas phase, electronic energies; closed-shell steps only)

barrier, reaction energy in kcal/mol
[BH3-]/[O+]=C(\C)C=C>>BOC(C)C=C  15.8 ± 0.4  -32.0 ± 0.4
SNNCCl>>[S-]N[NH2+]CCl  37.9 ± 0.3  30.7 ± 0.4
C/N=C(/N)C(C)=O>>CNC(=N)C(C)=O  46.1 ± 0.5  -8.1 ± 0.5
Nc1[nH][nH]c(=O)c1S>>Nc1[nH]nc(O)c1S  49.5 ± 0.6  -1.1 ± 0.6
C=C(O)[C@@](C)(NC)[C@@H](C)[SiH3]>>CN[C@](C)(C(C)=O)[C@@H](C)[SiH3]  58.7 ± 0.7  -10.8 ± 0.7
CC#C/C=C(\Cl)NC>>CC#CC/C(Cl)=N/C  59.5 ± 0.6  -3.8 ± 0.6
CS/N=C(\C)CO>>CSN/C(C)=C/O  65.9 ± 0.5  11.0 ± 0.5
CC[C@@]1(F)[C@H](C)[C@@H]1N=N>>CC[C@]1(F)/C(=N\N)[C@H]1C  66.7 ± 0.6  7.7 ± 0.6
C/C=N/[C@@H]1N[C@@]1(C)P(C)Br>>C=CN[C@@H]1N[C@@]1(C)P(C)Br  70.3 ± 0.7  6.0 ± 0.7
C=C(PC)C(C)C>>C/P=C(\C)C(C)C  70.7 ± 0.5  -2.4 ± 0.5
NOC(=O)C=S>>NOC(O)=C=S  72.1 ± 2.0  32.9 ± 0.4
C/C=C/C(C)CC=O>>C/C=C/C(C)/C=C\O  73.4 ± 0.3  8.7 ± 0.3
C=CC(C=C)[Se]C>>C=C/C(=C\C)[Se]C  81.1 ± 0.5  -3.4 ± 0.5
C=CC1=N[C@@H](S)C=C[C@H]1CC>>C=C[C@H]1N=C(S)C=C[C@H]1CC  89.2 ± 0.8  0.3 ± 0.8
CC1=C(C(C)C)C(=O)C1>>CC1=C(C(C)C)C(O)=C1  93.3 ± 0.4  49.1 ± 0.4